Isomers by computed energy, kJ/mol (gas phase, no zero-point energy; best shapes found; from a machine-learned potential)

[S-]c1n[nH+]no1  0
S=C1ON2NN12  238 ± 2
[O-]C(=S)[N+]1=NN1  261 ± 9

N=CC1(ON)C=C(F)C(=S)O1  0
N=CC(=C=C(F)C(=O)S)ON  103 ± 3
N=CC(=C=C(F)C(O)=S)ON  107 ± 3
NOC1=C=C(F)C(=O)SNC1  127 ± 3

CC(=O)NCOC(F)(F)F  0
CC1(F)NC(F)(F)OCO1  35 ± 3
CC(=N)OCOC(F)(F)F  71 ± 3
C=C(N)OCOC(F)(F)F  132 ± 3

N=C(CN)OCC(N)=O  0
N=C(O)COC(=N)CN  33 ± 3
N/C=C(/N)OCC(N)=O  44 ± 3
N/C=C1\NC(N)(O)CO1  71 ± 3
NC(=O)COC1(N)CN1  82 ± 3
N=C(CN)O/C=C(\N)O  96 ± 3
N=C1COC(CN)NO1  234 ± 3

CC(=O)NCCl  0
CC(=N)OCCl  71 ± 2
C=C(N)OCCl  131 ± 2

C[C@@H]1[Si@H](O)[C@@]1(N)C#N  0
C[C@@H]([C]N)[Si@H](O)C#N  9 ± 2
C=C[SiH](O)C(N)=C=N  35 ± 2
C=C[SiH](O)[C-]([NH3+])C#N  79 ± 2
C[C@H]1C(N)=C=N[Si@H]1O  79 ± 9

COC(=O)C(O)S  0
CO[C@@]1(O)S[C@H]1O  96 ± 2
CO/C(O)=C(\O)S  109 ± 2
CO[C@@]1(O)O[C@@H]1S  138 ± 2

CBC=C=C(C)CC  0
CBCC1=C(C)C1C  93 ± 2
CBCC1=C(CC)C1  101 ± 2

CC1(O)C=NCC1  0
C=NCCC(C)=O  30 ± 2
CC/N=C\C(C)=O  43 ± 2
[C-]#[N+]CCC(C)O  69 ± 2

CC(C)CC(=N)OCC(N)=O  0
CC(C)CC(=N)OCC(=N)O  48 ± 3
CC(C)CC(=[NH2+])O/C=C(/N)[O-]  158 ± 3